Calculated reactions (gas phase, electronic energies; from a machine-learned potential, ±0.6 kcal/mol)

reactant: CC/C(N)=C/CPCS
product: CCC1(N)CCPCS1
barrier: 28.7 kcal/mol

reactant: CC/C(N)=C/CPCS
product: C=CC(=N)CC.PCS
barrier: 44.7 kcal/mol

reactant: CC/C(N)=C/CPCS
product: C=PC/C=C(\N)CC.S
barrier: 60.6 kcal/mol